Calculated reaction path (gas phase, no zero-point energy; ±3 kJ/mol)

COP(=O)(O)OCCCO → C[OH+]P(=O)([O-])OCCCO ([1,3] hydrogen shift)

Reactant (Å):
C 0.38 -0.91 0.16
O -0.11 0.44 0.36
P -0.13 1.41 -0.86
O -0.74 0.95 -2.09
O -0.84 2.69 -0.26
O 1.41 1.79 -0.99
C 1.83 2.48 -2.18
C -0.08 -1.75 1.33
C -1.59 -1.88 1.39
O -2.02 -2.63 2.52
H -0.03 -1.28 -0.78
H 1.46 -0.88 0.10
H -0.47 2.97 0.58
H 2.91 2.53 -2.13
H 1.41 3.48 -2.20
H 1.51 1.93 -3.06
H 0.37 -2.74 1.22
H 0.28 -1.32 2.26
H -2.05 -0.90 1.51
H -1.97 -2.32 0.46
H -1.71 -3.54 2.41

Transition state (Å), 175 kJ/mol above it:
C 0.36 -0.98 0.12
O -0.01 0.36 0.50
P -0.27 1.46 -0.59
O -0.60 0.95 -1.91
O -0.82 2.69 0.10
O 1.26 2.33 -0.64
C 1.78 2.71 -1.93
C -0.14 -1.92 1.19
C -1.66 -1.96 1.27
O -2.12 -2.83 2.30
H -0.08 -1.21 -0.85
H 1.44 -1.02 0.04
H 0.46 3.03 -0.15
H 2.78 3.09 -1.77
H 1.14 3.47 -2.38
H 1.79 1.83 -2.56
H 0.24 -2.92 0.96
H 0.27 -1.64 2.16
H -2.04 -0.97 1.52
H -2.08 -2.24 0.30
H -1.88 -3.72 2.06

Product (Å), at 124 kJ/mol:
C 0.29 -0.84 0.17
O -0.22 0.45 0.53
P -0.52 1.53 -0.57
O -0.63 0.99 -1.92
O -1.12 2.72 0.02
O 1.29 2.21 -0.66
C 1.74 2.58 -1.99
C -0.13 -1.83 1.23
C -1.64 -1.99 1.30
O -2.03 -2.95 2.27
H -0.10 -1.11 -0.81
H 1.38 -0.77 0.11
H 1.22 3.00 -0.11
H 2.73 3.02 -1.90
H 1.03 3.27 -2.43
H 1.76 1.66 -2.56
H 0.33 -2.80 0.98
H 0.25 -1.53 2.20
H -2.10 -1.05 1.61
H -2.03 -2.25 0.31
H -1.74 -3.81 1.97

Changing bonds at start, saddle and product (Å; atoms numbered as listed): O5–H13 0.96, 1.35, 2.36; O6–H13 2.72, 1.17, 0.97